Calculated reaction energies (gas phase, no zero-point energy; products apart; machine-learned potential, ±0.6 kcal/mol)

reaction, reaction energy (kcal/mol)
C=N/N=C1/OCCC1(O)S>>C=[NH+]/N=C1/OCCC1(O)[S-]  +15.6
C=N/N=C1/OCCC1(O)S>>C=N/N=C/OCCC(O)=S  +4.7
C=N/N=C1/OCCC1(O)S>>C=N/N=C(/OCC)C(O)=S  +6.5
CC(=O)C(C)OCN>>C[C@@H]1OCN[C@]1(C)O  -4.7
CC(=O)C(C)OCN>>C=N.CC(=O)C(C)O  +15.0
CC(=O)C(C)OCN>>C=C(O)C(C)OCN  +9.2
CC(=O)C(C)OCN>>C/C(O)=C(/C)OCN  +10.9